Calculated reaction energies (gas phase, electronic energies; reactants and products apart; closed-shell steps only)

reaction, reaction energy (kcal/mol)
CP(C)COCCCl -> C=COCP(C)C.Cl | 13.2 ± 0.6
CP(C)COCCCl -> CC(Cl)OCP(C)C | -7.1 ± 0.6
CP(C)COCCCl -> C=CCl.CP(C)CO | 16.9 ± 0.6
CP(C)COCCCl -> CPC.[CH2-]/[O+]=C/CCl | 73.0 ± 0.6
CC(S)(CF)/C(C#N)=C/N -> CC(S)(CF)C(=C=N)C=N | 29.1 ± 0.7
CC(S)(CF)/C(C#N)=C/N -> CC(=S)CF.N#C/C=C\N | 21.6 ± 0.7
CC(S)(CF)/C(C#N)=C/N -> C=C(CF)/C(C#N)=C/N.S | 18.3 ± 0.7
CC(S)(CF)/C(C#N)=C/N -> CC(=C/F)/C(C#N)=C/N.S | 18.1 ± 0.7
CC(S)(CF)/C(C#N)=C/N -> C[C@@](S)(CF)[C@H](C#N)C=N | 6.3 ± 0.7
CC(S)(CF)/C(C#N)=C/N -> CC1(CF)SN[C]/C1=C\N | 39.0 ± 0.7
CC(S)(CF)/C(C#N)=C/N -> CC(=S)CF.N=C=C=CN | 61.5 ± 0.7
NN1C=CSNC1=O -> N/N=C/C=S.N=C=O | 13.9 ± 0.6
NN1C=CSNC1=O -> NN1C=CSN=C1O | 13.2 ± 0.6
NN1C=CSNC1=O -> [NH3+]N1[C-]=CSNC1=O | 57.0 ± 0.6
NN1C=CSNC1=O -> N/N=C/CSN=C=O | 12.1 ± 0.6
NN1C=CSNC1=O -> NN1[C]CSNC1=O | 38.4 ± 0.6
NN1C=CSNC1=O -> NN/C=C\SN=C=O | 18.6 ± 0.6
NN1C=CSNC1=O -> [NH-]N1CC=[S+]NC1=O | 48.2 ± 2.1
NN1C=CSNC1=O -> N=[N+]1[CH-]CSNC1=O | 29.6 ± 0.6
COCc1ccc(C#N)cc1.N -> COCc1ccc(C(=N)N)cc1 | -9.9 ± 0.8
COCc1ccc(C#N)cc1.N -> COCC1=CC=C(C#N)C(N)C1 | 15.2 ± 0.8
COCc1ccc(C#N)cc1.N -> COCC1=CC=C(C#N)CC1N | 15.8 ± 0.8
C=C=CNCN.O=CSN=C=S -> C=C(/C=[NH+]/CN)/C([S-])=N\SC=O | -22.2 ± 0.8
C=C=CNCN.O=CSN=C=S -> C#CC(NCN)OCSN=C=S | -1.0 ± 0.9
CCSN(CCl)C(C)Cl -> C=CN(CCl)SCC.Cl | 16.8 ± 0.6
CCSN(CCl)C(C)Cl -> C=C.CC(Cl)N(S)CCl | 26.6 ± 0.6